Loss of hydrogen bromide: 12 computed examples (gas phase, no zero-point energy; closed-shell steps only; ±2 kJ/mol)

(barrier; kJ/mol)
C#COC#CC(S)(Br)ON>>Br.C#COC#CC(=S)ON  88
PC1(Br)C=CCO1>>Br.Pc1ccco1  92
PC1(Br)C=CCO1>>Br.P=C1C=CCO1  100
C[C@@H](O)CC[C@H](S)Br>>Br.CC(O)CCC=S  140
C=N[C@@]1(Br)CC[C@H]1S>>Br.C=NC1=C(S)CC1  152
C=N[C@@]1(Br)CC[C@H]1S>>Br.C=NC1=CCC1S  160
C=C(CC(F)(Br)CC)NC>>Br.C=C(C/C(F)=C\C)NC  187
CCC(=C=N)CC(C)Br>>Br.C/C=C/C(=C=N)CC  213
CB(N)N(C)CC(C)Br>>Br.C/C=C/N(C)B(C)N  223
CCC=C=NC(C)Br>>Br.C=CN=C=CCC  226
C=C1[C@@H](Br)[C@H](Br)[C@H]1C>>Br.C=C1C(Br)=CC1C  262
CCN/C(F)=C(\C)Br>>Br.C=C=C(F)NCC  312